Easiest reactions found, calculated (electronic energies, gas phase; relative to separate molecules; products apart, ions in contact; closed-shell steps only; from a machine-learned potential)

# CN/C(C)=C/P.O=NC1NS1

| product | reaction energy (eV) | barrier (eV) | kind |
|---|---|---|---|
| CN[C@@](C)(CP)N1S[C@@H]1N=O | -0.59 ± 0.03 | 1.19 ± 0.03 | addition |

# CC(C)(C)C(C=[OH+])C(=O)O

| product | reaction energy (eV) | barrier (eV) | kind |
|---|---|---|---|
| C[C+](C)C.O=CCC(=O)O | 0.16 ± 0.02 | 2.66 ± 0.02 |  |
| C.C[C+](C)C([C]O)C(=O)O | 3.04 ± 0.02 | 3.62 ± 0.02 | loss of methane |
| CC(C)(C)C1O/C1=[O+]/CO | 1.38 ± 0.02 | 4.61 ± 0.09 |  |

# OCCC(=S)C(Br)CO

| product | reaction energy (eV) | barrier (eV) | kind |
|---|---|---|---|
| C=O.OCC/C(S)=C\Br | 1.03 ± 0.03 | 1.73 ± 0.03 | loss of formaldehyde |
| OCC[C@@]1(S)OC[C@@H]1Br | 0.43 ± 0.03 | 1.95 ± 0.03 |  |
| OC[C@@H](Br)[C@@]1(S)CCO1 | 0.37 ± 0.03 | 2.02 ± 0.03 |  |
| O=C[C@@H](Br)[C@@H](S)CCO | -0.20 ± 0.03 | 2.20 ± 0.03 |  |
| OCC/C(S)=C(\Br)CO | 0.18 ± 0.03 | 2.57 ± 0.03 | [1,3] hydrogen shift |
| C=CC(=S)C(Br)CO.O | 0.41 ± 0.03 | 2.69 ± 0.03 | loss of water |
| OC[C@@H](Br)[C@@H]1CCOS1 | 0.03 ± 0.03 | 3.22 ± 0.03 |  |

# C[C@@H]1O[C@@H](Cl)[C@H](C)N1C

| product | reaction energy (eV) | barrier (eV) | kind |
|---|---|---|---|
| CC1=COC(C)N1C.Cl | 0.82 ± 0.03 | 1.76 ± 0.03 | loss of hydrogen chloride |
| C=C[C@H](Cl)O[C@@H](C)NC | 0.69 ± 0.03 | 2.95 ± 0.03 |  |
| CC(=O)N(C)C(C)CCl | -0.57 ± 0.03 | 4.12 ± 0.09 |  |

# CS/C([O-])=N\CC#N

| product | reaction energy (eV) | barrier (eV) | kind |
|---|---|---|---|
| C[S-].N#CCN=C=O | 0.55 ± 0.02 | 1.12 ± 0.02 | dissociation |
| C=NC(=O)SC.[C-]#N | 1.25 ± 0.02 | 1.33 ± 0.02 | dissociation |
| CSO/[C-]=N/CC#N | 2.80 ± 0.03 | 3.48 ± 0.03 | [1,2] shift of a group |
| [CH2-][SH+]/C([O-])=N\CC#N | 2.46 ± 0.02 | 3.65 ± 0.03 | [1,2] hydrogen shift |

# O=C(S)C12NCN1S2

| product | reaction energy (eV) | barrier (eV) | kind |
|---|---|---|---|
| [O-]/C(S)=C1\NCN=[S+]1 | -0.57 ± 0.02 | 1.07 ± 0.09 | ring opening |
| OC(=S)C12NCN1S2 | 0.06 ± 0.02 | 1.56 ± 0.02 | [1,3] hydrogen shift |
| O=C(S)C1(S)N=CN1 | -0.82 ± 0.02 | 2.32 ± 0.09 |  |
| O=C(S)C1=NCN1S | -0.43 ± 0.02 | 2.33 ± 0.02 |  |

# O=C1NCC=NO1

| product | reaction energy (eV) | barrier (eV) | kind |
|---|---|---|---|
| C#N.C=N.O=C=O | -0.66 ± 0.02 | 1.79 ± 0.02 |  |
| OC1=NCC=NO1 | 0.48 ± 0.02 | 2.02 ± 0.02 | [1,3] hydrogen shift |
| C=CN=O.N=C=O | 1.63 ± 0.02 | 2.83 ± 0.02 | retro-[4+2] cycloaddition |
| N=C1CNC(=O)O1 | -1.88 ± 0.02 | 2.91 ± 0.02 |  |
| O=NC1CNC1=O | 1.42 ± 0.02 | 3.12 ± 0.02 | [1,3] shift of a group |
| O=C=NC/C=N\O | 0.37 ± 0.02 | 3.19 ± 0.02 |  |
| O=C=NCCN=O | 1.00 ± 0.02 | 3.59 ± 0.02 |  |

# C[C@@H]([C@H](C)NO)[C@@H](N)O

| product | reaction energy (eV) | barrier (eV) | kind |
|---|---|---|---|
| C[C@H](C=O)[C@H](C)NO.N | 0.54 ± 0.03 | 1.85 ± 0.03 | loss of ammonia |
| C/C(=C\N)C(C)NO.O | 0.62 ± 0.03 | 2.63 ± 0.03 | loss of water |
| C[C@H](C=N)[C@H](C)NO.O | 0.59 ± 0.03 | 2.72 ± 0.03 | loss of water |
| CC(=N)[C@H](C)[C@@H](N)O.O | -1.34 ± 0.03 | 2.73 ± 0.03 | loss of water |
| C[C@H](O)N[C@H](C)[C@@H](N)O | -1.31 ± 0.03 | 3.61 ± 0.03 |  |